Computed activation energies (electronic energies, gas phase; relative to separate molecules)

reactant: C1=C[CH:4]=[CH:3]C1.COCCO[N+](=[O:1])[O-:2]
product: COCCON1[O:1][C@@H:4]2C=CC[C@@H:3]2[O:2]1
bonds: formed O1-C4, O2-C3
barrier: 27.4 ± 0.9 kcal/mol

reactant: C1=[CH:2]C[CH:3]=C1.COC[CH2:1]O[N+](=O)[O-]
product: COC[C@H:1](O[N+](=O)[O-])[C@H:2]1C=C[CH2:3]C1
bonds: broken C1-H4; formed C1-C2, H4-C3
barrier: 56.1 ± 2.2 kcal/mol

reactant: O=[N+]([O-])OCC[CH:1]=[CH2:2].[N+](=[CH2:3])=[N-:4]
product: O=[N+]([O-])OCC[CH:1]1[CH2:2][CH2:3]N=[N:4]1
bonds: formed C1-N4, C2-C3
barrier: 14.1 ± 0.8 kcal/mol

reactant: C=[N+]=[N-:3].O=[N+]([O-])OCC[CH:1]=[CH2:2]
product: C=N[N:3]1[CH:1](CCO[N+](=O)[O-])[CH2:2]1
bonds: formed C1-N3, C2-N3
barrier: 32.0 ± 0.8 kcal/mol

reactant: C=CCCO[N+:1](=O)[O-:2].[N-]=[N+:4]=[CH2:3]
product: C=CCCO[N:1]=O.N#[N:4].[O:2]=[CH2:3]
bonds: broken N1-O2, C3-N4; formed O2-C3
barrier: 37.2 ± 2.1 kcal/mol

reactant: C=C[CH2:1]CO[N+](=O)[O-].C=[N+]=[N-:2]
product: C=C[CH:1](CO[N+](=O)[O-])[NH:2]N=C
bonds: broken C1-H3; formed C1-N2, H3-N2
barrier: 53.9 ± 2.1 kcal/mol

reactant: C[BH:3]C.[O-][N+:1](OC[SiH3])=[O:2]
product: C[B:3](C)[O:2][NH+:1]([O-])OC[SiH3]
bonds: broken B3-H4; formed N1-H4, O2-B3
barrier: 25.6 ± 0.7 kcal/mol

reactant: C[BH:6]C.O=[N+:3]([O:2][CH2:1][SiH3:5])[O-:4]
product: C[BH-:6](C)[O+:2]=[CH2:1].O=[N:3][O:4][SiH3:5]
bonds: broken C1-Si5, O2-N3; formed O2-B6, O4-Si5
barrier: 32.3 ± 0.7 kcal/mol

reactant: C[BH:5]C.O=[N+:3]([O:2][CH2:1][SiH3])[O-:4]
product: C[BH-:5](C)/[O+:2]=[CH:1]\[SiH3].O=[N:3][OH:4]
bonds: broken C1-H6, O2-N3; formed O2-B5, O4-H6
barrier: 35.2 ± 0.7 kcal/mol

reactant: C[BH:4][CH3:5].[SiH3]C[O:1][N+](=[O:2])[O-:3]
product: C[BH-:4]1[O+:1](C[SiH3])N([OH:3])[O:2][CH2:5]1
bonds: broken C5-H6; formed O1-B4, O2-C5, O3-H6
barrier: 53.2 ± 2.1 kcal/mol